Calculated reaction path (gas phase, no zero-point energy; from a machine-learned potential, ±3 kJ/mol)

ClC(Cl)c1ccccc1 → ClC(Cl)=C1C=CCC=C1 ([1,5] hydrogen shift)

15
reactant, positions in Å
C -0.9 -0.3 1.9
Cl -2.5 -0.9 1.8
Cl 0.1 -1.3 3.0
C -0.3 -0.1 0.5
C -1.0 0.2 -0.6
C -0.5 0.4 -1.8
C 0.9 0.4 -1.9
C 1.7 0.1 -0.8
C 1.1 -0.1 0.4
H -1.0 0.7 2.4
H -2.1 0.2 -0.5
H -1.1 0.6 -2.7
H 1.4 0.5 -2.9
H 2.8 0.1 -0.9
H 1.8 -0.4 1.3

15
transition state, 399 kJ/mol above the reactant
C -0.6 -0.1 1.4
Cl -2.3 0.3 1.7
Cl 0.3 -0.1 2.9
C -0.3 -1.0 0.4
C -1.1 -0.7 -0.8
C -0.6 0.4 -1.5
C 0.5 1.0 -0.9
C 1.6 0.1 -0.5
C 1.1 -1.0 0.2
H -0.1 0.9 0.6
H -2.1 -1.1 -0.9
H -1.2 0.8 -2.3
H 0.8 2.0 -1.3
H 2.6 0.3 -0.6
H 1.8 -1.7 0.8

15
product, 100 kJ/mol relative to the reactant
C -0.9 -1.2 1.8
Cl -2.6 -1.5 1.9
Cl -0.0 -1.9 3.0
C -0.4 -0.5 0.7
C -1.2 -0.0 -0.3
C -0.7 0.7 -1.4
C 0.8 1.0 -1.5
C 1.6 0.4 -0.3
C 1.0 -0.3 0.7
H 1.0 2.1 -1.5
H -2.3 -0.2 -0.3
H -1.3 1.1 -2.1
H 1.2 0.6 -2.4
H 2.7 0.5 -0.4
H 1.7 -0.7 1.4

Bond lengths, start to saddle to product (Å; atoms in order): C1-H10 1.09, 1.45, 5.02; C7-H10 4.76, 1.61, 1.10


CC(=S)CC(C)(F)CCl → C/C(S)=C\C(C)(F)CCl ([1,3] hydrogen shift)

19
reactant, positions in Å
C 0.4 2.1 -1.4
C -0.2 0.7 -1.5
S -1.5 0.4 -2.4
C 0.5 -0.3 -0.7
C 0.0 -0.4 0.8
C 0.9 -1.3 1.6
F 0.1 0.9 1.3
C -1.5 -0.8 0.9
Cl -1.8 -2.4 0.4
H 0.4 2.5 -0.4
H -0.1 2.8 -2.1
H 1.5 2.1 -1.8
H 1.6 -0.1 -0.6
H 0.4 -1.3 -1.1
H 0.5 -1.4 2.6
H 1.9 -0.9 1.6
H 0.9 -2.3 1.2
H -1.8 -0.7 1.9
H -2.1 -0.1 0.3

19
transition state, 246 kJ/mol above the reactant
C -0.5 2.0 -1.2
C -0.1 0.6 -1.6
S -0.5 -0.1 -3.1
C 0.5 -0.3 -0.7
C 0.4 -0.3 0.8
C 1.2 -1.4 1.4
F 0.8 0.9 1.3
C -1.1 -0.4 1.3
Cl -1.9 -2.0 0.8
H -0.7 2.1 -0.2
H -1.3 2.4 -1.8
H 0.4 2.6 -1.4
H 1.4 -0.7 -1.1
H -0.0 -1.1 -1.9
H 1.2 -1.4 2.5
H 2.3 -1.2 1.1
H 1.0 -2.4 1.1
H -1.1 -0.4 2.4
H -1.7 0.4 0.9

19
product, 23 kJ/mol relative to the reactant
C -0.5 1.9 -1.3
C -0.0 0.5 -1.5
S -0.0 0.2 -3.3
C 0.3 -0.4 -0.6
C 0.3 -0.3 0.9
C 1.3 -1.2 1.5
F 0.7 1.0 1.2
C -1.1 -0.4 1.5
Cl -1.8 -1.9 1.2
H -0.6 2.1 -0.2
H -1.4 2.1 -1.8
H 0.3 2.6 -1.6
H 0.6 -1.4 -1.0
H 0.4 -1.1 -3.2
H 1.3 -1.1 2.6
H 2.3 -1.0 1.1
H 1.0 -2.3 1.3
H -1.0 -0.2 2.6
H -1.7 0.4 1.1

Changing bonds at start, saddle and product (Å; atoms numbered as listed): C4-H14 1.09, 1.50, 2.65; S3-H14 2.80, 1.66, 1.34